Computed reactions, easiest found (gas phase, no zero-point energy; products apart; closed-shell steps only; from a machine-learned potential)

N=C/C=C/CF
  C=CC(F)C=N   barrier 67.7 ± 0.5 kcal/mol   ΔE = +3.3 ± 0.4 kcal/mol
  N=C[C@@H]1C[C@H]1F   barrier 71.6 ± 2.0 kcal/mol   ΔE = +8.3 ± 0.4 kcal/mol
  C=C=CC=N.F   barrier 76.6 ± 0.4 kcal/mol   ΔE = +22.2 ± 0.4 kcal/mol
  N=CC/C=C/F   barrier 78.8 ± 0.5 kcal/mol   ΔE = +3.0 ± 0.4 kcal/mol
  N/C=C\C=C\F   barrier 79.2 ± 0.5 kcal/mol   ΔE = -0.2 ± 0.4 kcal/mol
  C=CC=C=N.F   barrier 92.2 ± 0.4 kcal/mol   ΔE = +16.7 ± 0.4 kcal/mol
  C#N.C=CCF   barrier 105.0 ± 0.4 kcal/mol   ΔE = +12.8 ± 0.4 kcal/mol